Loss of methanol, calculated barrier and reaction energy (gas phase, no zero-point energy; products apart; closed-shell steps only; machine-learned potential)

barrier, reaction energy in kcal/mol
COC(C)(O)/C=C/NN | CC(=O)/C=C/NN.CO | 41.8 ± 0.6 | 4.9 ± 0.6
CO[C@]1(S)CCC[C@H](C)N1 | CC1CCCC(S)=N1.CO | 55.0 ± 0.7 | 11.4 ± 0.7
COC(O)(CN)C(=O)Cl | CO.NCC(=O)C(=O)Cl | 55.0 ± 0.6 | 17.3 ± 0.6
C=CC(Br)N(C)OC | C=C/C(Br)=N/C.CO | 62.6 ± 0.6 | -23.2 ± 0.6
COC1(NO)CC1 | CO.ON=C1CC1 | 62.8 ± 0.5 | 19.9 ± 0.5
C=CC(Br)N(C)OC | C=CC(Br)N=C.CO | 63.1 ± 0.6 | -14.5 ± 0.6
CC[C@H](OC)[Si@](C)(S)CC | C/C=C/[Si](C)(S)CC.CO | 64.4 ± 0.7 | 10.4 ± 0.7
CC[C@H](OC)[Si@](C)(S)CC | C/C=C\[Si](C)(S)CC.CO | 65.0 ± 0.7 | 12.2 ± 0.7
COCCSC(C)C | C=CSC(C)C.CO | 67.8 ± 0.6 | 15.5 ± 0.6
CON1CC1F | CO.FC1=NC1 | 71.4 ± 0.4 | -4.5 ± 0.4
COC(C)(O)/C=C/NN | CC(O)=C=CNN.CO | 77.1 ± 0.6 | 34.9 ± 0.6
CC(CCO)CCO | C=C(C)CCO.CO | 89.4 ± 2.0 | 22.7 ± 0.3